[R]CC(O)(O)c1cccs1 (loss of water): computed barriers against R (gas phase, no zero-point energy; products apart; lowest routes found; ±3 kJ/mol)

R = isopropyl: CC(C)CC(O)(O)c1cccs1 → CC(C)CC(=O)c1cccs1.O

R,barrier / kJ/mol,reaction energy / kJ/mol
H,180,+16
isopropyl,184,+12
trifluoromethyl,187,+22
4-chlorophenyl,189,+25
vinyl,190,+26
bromo,193,+31
mercapto,200,+33